Lowest calculated barriers found (gas phase, electronic energies; reactants and products apart; closed-shell steps only; machine-learned potential)

reaction, barrier, reaction energy (kJ/mol)
ClC1N=N1 -> [NH-][N+]#CCl | 264 ± 1 | 87 ± 1
CC(Cl)C#CNS -> CC=C=C(Cl)NS | 171 ± 2 | -19 ± 2
CC(Cl)C#CNS -> CC=C=C=NS.Cl | 173 ± 2 | 49 ± 2
CC(Cl)C#CNS -> CC(Cl)C=C=[NH+][S-] | 174 ± 2 | 9 ± 2
CC(Cl)C#CNS -> C=CC#CNS.Cl | 194 ± 2 | 68 ± 2
CC(Cl)C#CNS -> CC(Cl)C(S)=C=N | 195 ± 9 | -120 ± 2
NO/C=N\S.OC1=CBCC1 -> OC1=C[BH-]([NH2+]O/C=N\S)CC1 | 30 ± 3 | -29 ± 3
NO/C=N\S.OC1=CBCC1 -> C=NS.NOB1C=C(O)CC1 | 165 ± 3 | -130 ± 3